[1,5] shift of a group, calculated barrier and reaction energy (gas phase, electronic energies; closed-shell steps only)

(barrier, reaction energy; kcal/mol)
C=C/N=N/C(=O)Cl>>O=C=N/N=C\CCl  44.1 ± 2.1  -14.4 ± 0.5
C=NC#CC(O)OC>>COC=C=C=NCO  65.2 ± 0.6  -3.7 ± 0.6
CC(F)C(=C=C=O)OCF>>CC(F)C(=O)C#COCF  84.8 ± 0.7  17.8 ± 0.7
NCC(=C=C[SiH3])/C=C/Br>>C#C/C(=C\C([SiH3])Br)CN  43.1 ± 0.6  1.9 ± 0.6
C=C1C(O)=NCC1Br>>C=N/C(O)=C1/CC1Br  81.2 ± 0.6  48.5 ± 0.6
CC1=C=CN=C(C)C1>>CC1(C)CC#CC=N1  73.9 ± 0.6  14.7 ± 0.6